Isomers by computed energy, kJ/mol (gas phase, no zero-point energy; best shapes found; ±1.5 kJ/mol)

CCCC(=O)CCCO  0
CCCC1(C)OCCO1  21
CCCC1COCCO1  50
C=C(CCC)OCCO  76